Loss of formaldehyde, calculated (gas phase, no zero-point energy; relative to separate molecules; products apart, ions in contact; closed-shell steps only)

(reaction energy, barrier; kcal/mol)
COC1(O)C=C1C → C=O.CC1=C(O)C1: 20.1 ± 0.3, 48.1 ± 0.3
C/C=C(/PO)N(N)CO → C=O.CC/C(=N/N)PO: 14.4 ± 0.6, 38.4 ± 0.6
CC[C@@]1(OC)CCC[C@H]1C → C=O.CC[C@H]1CCC[C@H]1C: 12.4 ± 0.4, 86.2 ± 2.0
[O-]CC(Cl)C1CCC1 → C=O.[CH2-]CC/C=C/Cl: 54.6 ± 0.6, 57.1 ± 0.6
OCCC/[O+]=C(\O)CC1CCC1 → C=O.CC/[O+]=C(\O)CC1CCC1: 18.7 ± 0.5, 106.8 ± 0.6
CN=C=NS.OCC(F)CO → C=O.CN=C=[NH+][S-].OCCF: 44.2 ± 0.8, 77.1 ± 0.8